Isomers, calculated energies in kcal/mol (electronic energies, gas phase; best shapes found)

CC[C@]1(C)OC(=O)S[C@H]1C < CC[C@]1(C)OC(=S)O[C@H]1C < CC[C@]1(C)OC(=S)O[C@@H]1C < C=CC(C)(CC)OC(=O)S < C=CC(C)(CC)OC(O)=S
0.0, 15.1 ± 0.7, 15.4 ± 0.7, 23.4 ± 0.7, 30.2 ± 0.7

CC(=S)OCC(N)=O < CC(=S)OCC(=N)O < CC1OCC(=O)NS1 < CC1OCC(O)=NS1 < C=CSNC(=O)CO < C=COCC(=O)NS < CC1OC=C(O)NS1 < CC1OCC([O-])=N[SH+]1 < C/C=[O+]/CC(=O)N[S-]
0.0, 11.6 ± 0.6, 16.5 ± 0.6, 20.2 ± 0.6, 23.6 ± 0.6, 34.9 ± 0.6, 38.4 ± 0.6, 50.9 ± 0.6, 70.4 ± 2.1